Calculated relative energies of isomers, kcal/mol (gas phase, electronic energies; best shapes found; ±0.6 kcal/mol)

C/C(N)=C1\CCC(O)C1=O  0
CC(=N)C1=C(O)C(O)CC1  8
C/C(N)=C(/C=O)CCC=O  15
CC/C(C(=O)C=O)=C(\C)N  15
CC(N)C(=C=O)CCC=O  32

---

O=C(O)CC(=O)C(=O)C(=O)O  0
O=C(O)C1(O)OC(O)=CC1=O  3
O=C1C=C(O)OC(O)(O)C1=O  18

---

CS/C=C(/S)C(=O)O  0
C=C(S)C(=O)OSC  21
[CH2-][S+]1CC(S)C(=O)O1  35
C[SH+]/C=C(/S)C(=O)[O-]  35
CS(=O)CC(S)=C=O  39
C[S+](O)/C=C(/S)[C-]=O  64
[CH2-][S+](O)CC(S)=C=O  67

---

N=C1CCNC1=C=S  0
NC1=[N+](C#C[S-])CC1  32
NC12CCN1C2=C=S  43